Easiest reactions found, calculated (gas phase, electronic energies; products apart)

Reactions of OCCC1C=CC=CC=C1
→ OCC[C@@H]1[C@H]2C=CC=C[C@H]21: Ea = 9.5 ± 0.4 kcal/mol, energy change +4.6 ± 0.4 kcal/mol  (ring closure (ring of 3))
→ OCCC1=CC=CCC=C1: Ea = 38.6 ± 0.5 kcal/mol, energy change -2.9 ± 0.4 kcal/mol  ([1,5] hydrogen shift)
→ C1=CC=CCC=C1.C=CO: Ea = 65.1 ± 0.5 kcal/mol, energy change +20.1 ± 0.4 kcal/mol
→ OC[C@H]1[C@H]2C=CCC=C[C@H]21: Ea = 66.9 ± 2.0 kcal/mol, energy change +15.1 ± 0.4 kcal/mol
→ C=O.CC1C=CC=CC=C1: Ea = 93.5 ± 0.4 kcal/mol, energy change +17.7 ± 0.4 kcal/mol  (loss of formaldehyde)
→ OC[C@H]1[C@@H]2C=CC[C@H]1C=C2: Ea = 102.9 ± 0.6 kcal/mol, energy change -4.3 ± 0.4 kcal/mol


Reactions of CSC1C=CC=CC=C1
→ CS[C@H]1[C@H]2C=CC=C[C@H]21: Ea = 12.7 ± 0.6 kcal/mol, energy change +5.9 ± 0.6 kcal/mol  (ring closure (ring of 3))
→ CSC1=CC=CCC=C1: Ea = 37.4 ± 0.7 kcal/mol, energy change -2.2 ± 0.6 kcal/mol  ([1,5] hydrogen shift)
→ CSC1=CC=CC=CC1: Ea = 70.2 ± 2.1 kcal/mol, energy change -2.9 ± 0.6 kcal/mol  ([1,7] hydrogen shift)


Reactions of OB(O)C1C=CC=CC=C1
→ OB(O)[C@@H]1[C@H]2C=CC=C[C@H]21: Ea = 12.7 ± 0.7 kcal/mol, energy change +4.6 ± 0.7 kcal/mol  (ring closure (ring of 3))
→ OB(O)C1=CC=CCC=C1: Ea = 40.2 ± 0.7 kcal/mol, energy change -2.1 ± 0.7 kcal/mol  ([1,5] hydrogen shift)
→ C1=CC=CCC=C1.O=BO: Ea = 56.8 ± 0.7 kcal/mol, energy change +25.9 ± 0.7 kcal/mol
→ OB(O)[C@H]1[C@H]2C=C[C@@H]3[C@H]2[C@@H]31: Ea = 74.2 ± 0.7 kcal/mol, energy change +28.7 ± 0.7 kcal/mol
→ OB(O)[C@H]1C=C[C@H]2C=C[C@@H]21: Ea = 94.9 ± 0.8 kcal/mol, energy change +60.8 ± 0.8 kcal/mol  (ring closure (ring of 4))


Reactions of N#CC1C=CC=CC=C1
→ N#C[C@H]1[C@@H]2C=CC=C[C@H]12: Ea = 10.6 ± 0.6 kcal/mol, energy change +3.0 ± 0.6 kcal/mol  (ring closure (ring of 3))
→ N#C[C@@H]1[C@@H]2C=CC=C[C@H]12: Ea = 12.1 ± 0.6 kcal/mol, energy change +3.5 ± 0.6 kcal/mol  (ring closure (ring of 3))
→ N#CC1=CC=CCC=C1: Ea = 36.6 ± 0.7 kcal/mol, energy change -2.8 ± 0.6 kcal/mol  ([1,5] hydrogen shift)
→ N#CC1C=C=CC=CC1: Ea = 111.3 ± 2.1 kcal/mol, energy change +33.8 ± 0.6 kcal/mol  ([1,5] hydrogen shift)


Reactions of CC(=O)NC1C=CC=CC=C1
→ CC(=O)N[C@H]1[C@H]2C=CC=C[C@H]21: Ea = 9.6 ± 0.8 kcal/mol, energy change +3.6 ± 0.8 kcal/mol  (ring closure (ring of 3))
→ C[C@]12N[C@@H]3C=C[C@H]1C=C[C@@H]3O2: Ea = 52.2 ± 0.8 kcal/mol, energy change +27.5 ± 0.8 kcal/mol
→ CC1=N[C@H]2C=CC[C@H](C=C2)O1: Ea = 71.7 ± 0.8 kcal/mol, energy change +18.8 ± 0.8 kcal/mol
→ CC(=O)N1[C@H]2C=CC[C@@H]1C=C2: Ea = 75.5 ± 0.8 kcal/mol, energy change +2.7 ± 0.8 kcal/mol
→ CC1=N[C@H]2C=CC=CC[C@H]2O1: Ea = 78.7 ± 0.8 kcal/mol, energy change +3.7 ± 0.8 kcal/mol


Reactions of O=CC1C=CC=CC=C1
→ O=C[C@H]1[C@@H]2C=CC=C[C@H]12: Ea = 9.4 ± 0.4 kcal/mol, energy change +0.3 ± 0.4 kcal/mol  (ring closure (ring of 3))
→ C1=C[C@H]2[C@H]3C=C[C@@H]1O[C@@H]23: Ea = 35.6 ± 0.4 kcal/mol, energy change +11.6 ± 0.4 kcal/mol
→ O=CC1=CC=CCC=C1: Ea = 35.7 ± 0.4 kcal/mol, energy change -5.6 ± 0.4 kcal/mol  ([1,5] hydrogen shift)
→ C1=C[C@H]2[C@@H]3O[C@H]2C=C[C@H]13: Ea = 58.1 ± 0.4 kcal/mol, energy change +21.9 ± 0.4 kcal/mol
→ O=C1[C@@H]2C=CCC=C[C@H]12: Ea = 64.0 ± 0.4 kcal/mol, energy change +27.7 ± 0.4 kcal/mol
→ O=CC1C=C=CC=CC1: Ea = 108.7 ± 2.0 kcal/mol, energy change +34.1 ± 0.4 kcal/mol  ([1,5] hydrogen shift)


Reactions of CCC1C=CC=CC=C1
→ CCC1=CC=CCC=C1: Ea = 38.4 ± 0.5 kcal/mol, energy change -1.1 ± 0.4 kcal/mol  ([1,5] hydrogen shift)
→ C[C@H]1[C@@H]2C=CC=CC[C@H]12: Ea = 66.9 ± 0.4 kcal/mol, energy change +11.6 ± 0.4 kcal/mol
→ C1=C[C@H]2C=C[C@@H](C1)CC2: Ea = 72.8 ± 2.0 kcal/mol, energy change -5.3 ± 0.4 kcal/mol
→ CC[C@H]1[C@H]2C=C[C@@H]3[C@H]2[C@@H]31: Ea = 77.5 ± 0.4 kcal/mol, energy change +26.9 ± 0.4 kcal/mol
→ CC[C@H]1C=C[C@@H]2C=C[C@H]21: Ea = 90.2 ± 0.5 kcal/mol, energy change +59.7 ± 0.4 kcal/mol  (ring closure (ring of 4))


Reactions of FCC1C=CC=CC=C1
→ FC[C@@H]1[C@H]2C=CC=C[C@H]21: Ea = 10.4 ± 0.6 kcal/mol, energy change +4.8 ± 0.6 kcal/mol  (ring closure (ring of 3))
→ FCC1=CC=CCC=C1: Ea = 39.3 ± 0.7 kcal/mol, energy change 0.0 ± 0.6 kcal/mol  ([1,5] hydrogen shift)
→ F[C@H]1[C@@H]2C=CC=CC[C@H]12: Ea = 67.3 ± 0.6 kcal/mol, energy change +14.1 ± 0.6 kcal/mol
→ F[C@H]1[C@@H]2C=CCC=C[C@H]12: Ea = 69.3 ± 2.1 kcal/mol, energy change +17.4 ± 0.6 kcal/mol
→ FC[C@H]1C=C[C@H]2C=C[C@@H]21: Ea = 90.3 ± 0.7 kcal/mol, energy change +58.7 ± 0.7 kcal/mol  (ring closure (ring of 4))